Ring closure (ring of 4), calculated (gas phase, no zero-point energy; closed-shell steps only; from a machine-learned potential)

(barrier, reaction energy; kJ/mol)
C=C=C(N=O)C(=C)C>>C=C1CC(C)=C1N=O  138 ± 2  -32 ± 9
C[C@H](N)C#C[C@H](N)F>>C[C@H](N)C1=[C-][C@@H](F)[NH2+]1  244 ± 2  +228 ± 2
C=C(C)/C=C([SiH3])/C(N)=C/Cl>>C=C(C)[C@H]1C([SiH3])=C(N)[C@@H]1Cl  118 ± 3  +5 ± 3
C[C@H](N)C#C[C@H](N)F>>C[C@H]1[C-]=C([C@H](N)F)[NH2+]1  245 ± 2  +215 ± 2
C/C=C/C(C)=N/CC>>CCN1C(C)=CC1C  185 ± 2  +66 ± 2
C/C=C(/CC)C(=O)NC>>CCC1=C(NC)OC1C  262 ± 3  +156 ± 3
CO/C(=C\O)C(N)=C=O>>COC1=C(N)C(=O)C1O  65 ± 3  -51 ± 3
C=C(N)C1=CNCC(C)N1C>>C[C@H]1CN[C@H]2CC(N)=C2N1C  174 ± 3  +70 ± 3
C=C1CCSC(C)(F)C1=C>>CC1(F)SCCC2=C1CC2  189 ± 3  +25 ± 3
C=CC(=C=O)N=C>>C=CC1=NCC1=O  104 ± 2  -32 ± 2
S=NC1=C=[NH+][C-]=C1Br>>BrC1=[C-][NH+]=C2SN=C12  7 ± 9  -40 ± 9
C#CN1CCC(=O)C1=C>>C#CN1CCC2=C1CO2  344 ± 3  +245 ± 3